Easiest reactions found, calculated (gas phase, no zero-point energy; relative to the pair in contact; closed-shell steps only; from a machine-learned potential)

product, barrier, reaction energy (kcal/mol)

Start: C=NCC1CC1.[Cl-]
C=NCC([CH2-])CCl	78 ± 2	+62 ± 1
C=NC[CH-]CCCl	81 ± 2	+59 ± 1